Loss of methanol: 6 computed examples (gas phase, electronic energies; products apart; closed-shell steps only; from a machine-learned potential)

barrier, reaction energy in eV
- COC1NNC=C=C1N → CO.NC1=C=CNN=C1: 2.10 ± 0.03, -0.39 ± 0.03
- COC(O)C(=O)CN → CO.NCC(=O)C=O: 2.16 ± 0.02, +0.80 ± 0.02
- COC1CC(C)=N1 → C=C1CC=N1.CO: 3.31 ± 0.02, +1.17 ± 0.02
- COC(=O)C(C)(Cl)OC → CC1(Cl)OCC1=O.CO: 3.72 ± 0.03, +1.48 ± 0.03
- COC(CCO)CCO → C=C(CCO)OC.CO: 3.93 ± 0.09, +0.89 ± 0.02
- CCCC(CC)(CO)SC → C/C=C(/CCC)SC.CO: 4.94 ± 0.03, +1.05 ± 0.03